Computed reactions, easiest found (gas phase, no zero-point energy; products apart; closed-shell steps only; machine-learned potential)

CS(=O)CSC(=O)Cc1ccc(Cl)cc1
  [CH2-][S+]1CSC(O)(Cc2ccc(Cl)cc2)O1   barrier 47.6 ± 1.1 kcal/mol, energy change 27.8 ± 1.1 kcal/mol
  [CH2-][S+](O)CSC(=O)Cc1ccc(Cl)cc1   barrier 53.9 ± 1.1 kcal/mol, energy change 29.0 ± 1.1 kcal/mol
  C[S+]1[CH-]SC(=O)CC2(C=CC(Cl)=CC2)O1   barrier 84.6 ± 1.1 kcal/mol, energy change 48.2 ± 1.1 kcal/mol

C=C(C)CSC(=O)CC1CCC1
  C=C(C)CSC(=O)/C=C/CCC   barrier 84.8 ± 0.8 kcal/mol, energy change -6.4 ± 0.8 kcal/mol

CSC(=O)CBr
  COC(=S)CBr   barrier 64.2 ± 0.4 kcal/mol, energy change 13.1 ± 0.4 kcal/mol
  CS.O=C=CBr   barrier 64.9 ± 0.4 kcal/mol, energy change 40.3 ± 0.4 kcal/mol
  CS/C(O)=C\Br   barrier 67.0 ± 0.4 kcal/mol, energy change 21.0 ± 0.4 kcal/mol
  CSCC(=O)Br   barrier 67.6 ± 0.5 kcal/mol, energy change 1.2 ± 0.4 kcal/mol
  CSC1(Br)CO1   barrier 74.3 ± 0.5 kcal/mol, energy change 34.0 ± 0.4 kcal/mol

COC(=O)CC(=O)SC
  COC(=O)/C=C(/O)SC   barrier 61.7 ± 0.6 kcal/mol, energy change 14.3 ± 0.6 kcal/mol
  COC(=O)/C=C(\O)SC   barrier 62.1 ± 0.7 kcal/mol, energy change 4.7 ± 0.6 kcal/mol
  CO/C(O)=C/C(=O)SC   barrier 64.1 ± 0.6 kcal/mol, energy change 7.7 ± 0.6 kcal/mol
  COC(=O)CC(=S)OC   barrier 64.1 ± 0.6 kcal/mol, energy change 13.2 ± 0.6 kcal/mol
  CO.CSC(=O)C=C=O   barrier 70.4 ± 0.6 kcal/mol, energy change 34.8 ± 0.6 kcal/mol
  CS.O=C1COC(=O)C1   barrier 80.4 ± 0.6 kcal/mol, energy change 16.1 ± 0.6 kcal/mol
  C=O.CSC(=O)C[C]O   barrier 106.9 ± 0.6 kcal/mol, energy change 83.5 ± 0.6 kcal/mol
  C=S.COC(=O)CC=O   barrier 120.5 ± 0.6 kcal/mol, energy change 39.3 ± 0.6 kcal/mol

CC(=O)CCC(=O)SC[Si](C)(C)C
  CC(=O)C/C=C(\O)SC[Si](C)(C)C   barrier 74.5 ± 0.9 kcal/mol, energy change 18.6 ± 0.9 kcal/mol

NC(=O)CSC(=O)CC(=O)O
  C=C(O)SCC(N)=O.O=C=O   barrier 32.2 ± 0.8 kcal/mol, energy change 10.1 ± 0.8 kcal/mol
  NC1(O)CSC(=O)C=C(O)O1   barrier 43.8 ± 0.8 kcal/mol, energy change 33.5 ± 0.8 kcal/mol
  NC1(O)CS/C(=C/C(=O)O)O1   barrier 45.4 ± 0.8 kcal/mol, energy change 21.2 ± 0.8 kcal/mol
  N=C(O)CSC(=O)CC(=O)O   barrier 48.7 ± 0.8 kcal/mol, energy change 13.2 ± 0.8 kcal/mol
  O=C(O)CC1(O)NC(=O)CS1   barrier 51.7 ± 0.8 kcal/mol, energy change 1.2 ± 0.8 kcal/mol
  NC1=CSC(O)(CC(=O)O)O1   barrier 56.2 ± 0.8 kcal/mol, energy change 25.7 ± 0.8 kcal/mol
  N/C(O)=C\SC(=O)CC(=O)O   barrier 58.5 ± 0.8 kcal/mol, energy change 19.2 ± 0.8 kcal/mol
  NC(=O)CS/C(O)=C/C(=O)O   barrier 63.7 ± 0.8 kcal/mol, energy change 5.7 ± 0.8 kcal/mol

O=C(CO)SCc1ccccc1
  OC/C(O)=[S+]/[CH-]c1ccccc1   barrier 51.8 ± 0.8 kcal/mol, energy change 50.0 ± 0.8 kcal/mol
  C=C1C=CC=CC1OC(=S)CO   barrier 62.8 ± 0.8 kcal/mol, energy change 42.1 ± 0.8 kcal/mol
  OC[C@]12O[C@@H]3C=C[C@H]1C(=C3)CS2   barrier 66.2 ± 0.9 kcal/mol, energy change 49.6 ± 0.9 kcal/mol
  O=C=CO.SCc1ccccc1   barrier 67.7 ± 0.8 kcal/mol, energy change 49.0 ± 0.8 kcal/mol
  O=C1CO[C@H]2C=CC=C[C@@H]2CS1   barrier 86.1 ± 0.9 kcal/mol, energy change 31.3 ± 0.8 kcal/mol

O=C(CCc1ccccc1)SCOC(F)(F)F
  O/C(=C\Cc1ccccc1)SCOC(F)(F)F   barrier 76.1 ± 1.2 kcal/mol, energy change 19.6 ± 1.2 kcal/mol